[1,3] hydrogen shift: 6 computed examples (gas phase, electronic energies; closed-shell steps only; from a machine-learned potential, ±3 kJ/mol)

(barrier, reaction energy; kJ/mol)
CS(=O)COCOC[Si](C)(C)C → [CH2-][S+](O)COCOC[Si](C)(C)C: 212, 115
CC1(N)C(=S)CNCN1O → CC1(N)C(S)=CNCN1O: 249, -16
C[Si](C)(C)COCOCS(C)(=O)=O → C[Si](C)(C)COCOC=S(C)(=O)O: 268, 223
COCOCS(C)(=O)=O → C=S(=O)(O)COCOC: 277, 208
CC(=O)NCC(=O)Br → C=C(O)NCC(=O)Br: 292, 109
CNCC(=O)CO → CNC/C(O)=C\O: 307, 42